Calculated relative energies of isomers, eV (electronic energies, gas phase; best shapes found; ±0.02 eV)

N/C=C(\C=O)CC(=O)F  0.00
C#CC(N)COC(=O)F  1.56
NC1C/C1=C\OC(=O)F  1.82
O=C(F)OC[C@@]12C[C@H]1N2  2.46

CC1=C[C@@H](C)[Si@@H](C)N1  0.00
CC1=CC(C)(C)[SiH2]N1  0.48
C[SiH2]/C(C)=C\C(C)=N  1.37
C=C(/C=C(/C)N)[SiH2]C  1.48
C/[SiH]=C(C)\C=C(\C)N  2.27

C=C(CC)C(C)(C)Cl  0.00
CCC(CCl)=C(C)C  0.06
CC(C)C1(CCl)CC1  0.38

C=C1CC(=C)C(C)=N1  0.00
C#C/N=C(/C)C(=C)C  1.83
CC1=C(C)N=C=CC1  1.95
C=C=C(C)N=C=CC  2.10